Isomers, calculated energies in kcal/mol (gas phase, electronic energies; best shapes found; ±0.6 kcal/mol)

isomer,energy
N/C(=C/F)OC=O,0.0
N=C1O[C@@H](O)[C@@H]1F,6.3
OC1N/C(=C/F)O1,21.7

isomer,energy
N=Nc1cccc(=O)[nH]1,0.0
C=C/C=C(/N=N)N=C=O,27.6
N=NC1=NC(=O)[C@@H]2C[C@H]12,32.8

isomer,energy
C1=CSC2N=CC=C2N1,0.0
C1=CC2NC=CSC2=N1,7.7
C1=CC2(C=N1)NC=CS2,15.4

isomer,energy
C=C(F)C/N=C(/C=O)SC,0.0
CS[C@@]1(C=O)C[C@@]2(F)CN21,18.0
C=C(F)/C=[NH+]\C(=C\[O-])SC,20.1